Computed reactions and their energies (gas phase, no zero-point energy; products apart; closed-shell steps only; from a machine-learned potential, ±2 kJ/mol)

CCCC#CS

| product | reaction energy (kJ/mol) |
|---|---|
| CCCC=C=S | -50 |
| C=C.C=C=CS | +117 |

---

C=C(O)[C@H](O)[C@H](C)Cl

| product | reaction energy (kJ/mol) |
|---|---|
| C=CC(O)C(=C)O.Cl | +89 |
| C=C(O)/C(O)=C\C.Cl | +69 |
| C/C(O)=C/O.C=CCl | +109 |
| C=C(O)/C=C(\C)Cl.O | +47 |
| C#C[C@H](O)[C@H](C)Cl.O | +133 |

---

COCC(C)C(C)(C)CN

| product | reaction energy (kJ/mol) |
|---|---|
| C.CC(C=O)C(C)(C)CN | -13 |
| [CH2-][OH+]CC(C)C(C)(C)CN | +309 |
| C.CO/C=C/C(C)(C)CN | +67 |
| C=N.COCC(C)C(C)C | +89 |